Calculated reactions (electronic energies, gas phase; relative to separate molecules; closed-shell steps only; from a machine-learned potential)

reaction, barrier (kJ/mol)
CC1CSCCO1 >> C=CCSCCO  301 ± 2
CC1CSCCO1 >> CCOC(C)C=S  340 ± 9
CC1CSCCO1 >> CC(C)OCC=S  342 ± 9
CC1CSCCO1 >> C/C=C/SCCO  343 ± 2
CC1CSCCO1 >> C=CSCC(C)O  350 ± 2
CC1CSCCO1 >> C[C@H]1CS[C@H](C)O1  373 ± 2
CC1CSCCO1 >> CCC1OCCS1  388 ± 2
O=C(CCl)CC(F)(F)F >> O/C(=C/C(F)(F)F)CCl  280 ± 3
O=C(CCl)CC(F)(F)F >> O/C(=C/Cl)CC(F)(F)F  281 ± 3
O=C(CCl)CC(F)(F)F >> C=C(F)F.O=C(F)CCl  282 ± 3
O=C(CCl)CC(F)(F)F >> F.O=C(C=C(F)F)CCl  294 ± 3
O=C(CCl)CC(F)(F)F >> FC(F)(F)CC1(Cl)CO1  298 ± 3
O=C(CCl)CC(F)(F)F >> CCl.O=C=CC(F)(F)F  405 ± 3
O=C(CCl)CC(F)(F)F >> CC(F)(F)F.O=C=CCl  406 ± 3
O=C(CCl)CC(F)(F)F >> O=C(CCl)C(F)(F)CF  462 ± 3
N=Nc1nc(=N)o[nH]1.SC1CN=CO1 >> N=c1nc(/N=N/C(S)C/N=C\O)[nH]o1  241 ± 4
N=Nc1nc(=N)o[nH]1.SC1CN=CO1 >> N=Nc1n/c(=N\C=N/CC(O)S)o[nH]1  280 ± 4
BCC1(CC#C)CO1 >> C=C1BCC2(CO2)C1  80 ± 2
BCC1(CC#C)CO1 >> B/C=C(\CO)CC#C  205 ± 2
BCC1(CC#C)CO1 >> BC/C(=C\C#C)CO  229 ± 2
BCC1(CC#C)CO1 >> B/C=C1/CO1.C=C=C  241 ± 2
BCC1(CC#C)CO1 >> BC/C(=C/C#C)CO  256 ± 2
CC=C=C/N=C(\C)N >> C=C(N)/N=C\C=C/C  129 ± 2
CC=C=C/N=C(\C)N >> C.CC=C=CN=C=N  403 ± 2
O=C(CB(O)O)CB(O)O >> C=C(CB(O)O)OB(O)O  146 ± 3
O=C(CB(O)O)CB(O)O >> OB(O)CC1(O)CB(O)O1  283 ± 3
O=C(CB(O)O)CB(O)O >> OB(O)/C=C(/O)CB(O)O  295 ± 3
O=C(CB(O)O)CB(O)O >> C=C=O.OB(O)CB(O)O  335 ± 3
CSCSC(=O)Cl >> O=C=S.[CH2-][S+](C)Cl  192 ± 2
CSCSC(=O)Cl >> CSCC(=O)SCl  206 ± 2
CSCSC(=O)Cl >> CSCOC(=S)Cl  211 ± 2
CSCSC(=O)Cl >> CSCSCl.[C-]#[O+]  260 ± 2
CSCSC(=O)Cl >> Cl.O=C1CSCS1  266 ± 2
CP(C)(=O)CC(=O)C[N+](=O)[O-] >> C=[N+]([O-])OC(=O)CP(C)(C)=O  222 ± 3
CP(C)(=O)CC(=O)C[N+](=O)[O-] >> C[P+]1(C)CC([O-])([N+](=O)[O-])CO1  236 ± 3
CP(C)(=O)CC(=O)C[N+](=O)[O-] >> CP(C)(=O)CC(=O)/C=[N+](/[O-])O  243 ± 3
CP(C)(=O)CC(=O)C[N+](=O)[O-] >> CP(C)(=O)CC(=O)/C=[N+](\[O-])O  254 ± 3
CP(C)(=O)CC(=O)C[N+](=O)[O-] >> CP(C)(=O)CC(=O)CON=O  270 ± 3
CP(C)(=O)CC(=O)C[N+](=O)[O-] >> C=C=O.C=[N+]([O-])OP(C)(C)=O  302 ± 3
CP(C)(=O)CC(=O)C[N+](=O)[O-] >> CP1(C)(CC(=O)CN=O)OO1  362 ± 4
[N-]=[N+]=NCC(=O)CC=O >> N#N.N=CC(=O)CC=O  169 ± 9
[N-]=[N+]=NCC(=O)CC=O >> C=NC(=O)CC=O.N#N  189 ± 9
[N-]=[N+]=NCC(=O)CC=O >> C=N/N=N\C(=O)CC=O  256 ± 3
[N-]=[N+]=NCC(=O)CC=O >> [N-]=[N+]=NCC(=O)/C=C/O  257 ± 3
[N-]=[N+]=NCC(=O)CC=O >> N=N/N=C/C(=O)CC=O  260 ± 3
[N-]=[N+]=NCC(=O)CC=O >> N=N/N=C\C(=O)CC=O  270 ± 3
CC(C)P(C#N)N(C)C >> C#N.[CH2-]/[N+](C)=P\C(C)C  264 ± 3
CC(C)P(C#N)N(C)C >> C=NC.CC(C)P=C=N  282 ± 3
CC(C)P(C#N)N(C)C >> CC1CC(=N)P1N(C)C  458 ± 3
[N-]=[N+]=NCC(=O)CCc1ccccc1 >> C=NC(=O)CCc1ccccc1.N#N  187 ± 9
[N-]=[N+]=NCC(=O)CCc1ccccc1 >> O=C1CN=NN1CCc1ccccc1  342 ± 4
CC1=NN(C)C=CC1 >> CC1=CC=C[NH+](C)[N-]1  171 ± 2
CC1=NN(C)C=CC1 >> C=C/C=N/C.CC#N  173 ± 3
CC1=NN(C)C=CC1 >> C=C1CC=CN(C)N1  295 ± 2
CC1=NN(C)C=CC1 >> C.Cc1cccnn1  321 ± 2
CC1=NN(C)C=CC1 >> CC1C=C[CH-][N+](C)=N1  327 ± 9
CC1=NN(C)C=CC1 >> C=C1CCC2N(C)N12  369 ± 2